Loss of hydrogen cyanide: 10 computed examples (gas phase, no zero-point energy; products apart; closed-shell steps only; machine-learned potential)

(barrier, reaction energy; kcal/mol)
C=NC(=C=O)SN → C#N.NSC#CO: 65.6 ± 0.5, 37.3 ± 0.5
C=NC(=O)C(=S)N(S)CC → C#N.CCN(S)C(=S)C=O: 77.6 ± 0.7, 12.3 ± 0.7
C=NCC(=S)C(C)(C)C → C#N.C=C(S)C(C)(C)C: 37.3 ± 0.6, 2.8 ± 0.6
CC(C)(C=N)C(=O)C#CF → C#N.CC(C)=C(O)C#CF: 37.9 ± 0.7, 15.0 ± 0.7
C=NN1C(=C)COC1=C → C#N.C=C1COC(C)=N1: 28.3 ± 0.7, -31.7 ± 0.6
C1=N[C@H]2ON[C@@H]12 → C#N.N=CC=O: 31.6 ± 2.1, -58.6 ± 0.4
C=NC(CC)(CS)C(=O)OP → C#N.CC/C(CS)=C(/O)OP: 59.3 ± 0.8, 24.4 ± 0.8
C=C[C@H](C)[C@@H](N)[C@H](C)C=N → C#N.C=C[C@H](C)[C@@H](N)CC: 101.2 ± 0.7, 8.7 ± 0.7
N#C[SiH](O)F → C#N.[OH+]=[Si-]F: 102.0 ± 2.1, 42.7 ± 0.3
C=NN1C(=C)COC1=C → C#N.C=C1N=C(C)CO1: 30.8 ± 0.7, -26.5 ± 0.6